Calculated reactions (gas phase, no zero-point energy; products apart; closed-shell steps only)

reactant: CCCC(N)(N)[CH:1]([CH3:2])[O:3]C
product: CCCC(N)(N)[CH:1]=[CH2:2].C[OH:3]
bonds: broken C1-O3, C2-H4; formed O3-H4
barrier: 71.1 ± 0.7 kcal/mol
reaction energy: 19.9 ± 0.7 kcal/mol

reactant: CCCC(N)(N)[CH:1](C)[O:2][CH3:3]
product: CCCC(N)(N)[C:1](C)=[O:2].[CH4:3]
bonds: broken C1-H4, O2-C3; formed C3-H4
barrier: 85.6 ± 2.1 kcal/mol
reaction energy: -4.8 ± 0.7 kcal/mol

reactant: CCC[C:1](N)([NH2:2])[CH:3](C)OC
product: CCC[C:1](N)=[NH:2].CO[CH2:3]C
bonds: broken C1-C3, N2-H4; formed C3-H4
barrier: 86.3 ± 0.7 kcal/mol
reaction energy: 9.9 ± 0.7 kcal/mol